[1,3] shift of a group: 15 computed examples (gas phase, no zero-point energy; closed-shell steps only; from a machine-learned potential)

(barrier, reaction energy; kcal/mol)
CS/C(C)=N/SO | CC(=S)N(C)SO | 61.5 ± 0.5 | -1.2 ± 0.5
C/C=C(\CSC)NC | C=C(NC)C(C)SC | 54.1 ± 0.6 | -2.5 ± 0.6
C=C1CON2C(=C)C12 | C=C1COCC2=NC12 | 36.5 ± 2.1 | -27.3 ± 0.6
CCC#CC1(F)CN1 | CCC1=C=C(F)CN1 | 63.7 ± 0.6 | -0.9 ± 0.6
[N-]=[N+]=CC(=O)Cc1ccco1 | C#[N+]/N=C(\[O-])Cc1ccco1 | 87.8 ± 0.8 | 25.2 ± 0.8
C/N=N/C1(F)CO1 | CN1COC(F)=N1 | 50.8 ± 0.5 | -22.8 ± 0.5
CC(C#CN(C)CF)CN | CN=C=C(CF)C(C)CN | 75.2 ± 0.7 | -12.6 ± 0.7
CSC(C)=C=C=CO | CC(=S)C(C)=C=CO | 73.8 ± 2.1 | -12.2 ± 0.6
C[C@@]1(C=O)C[C@]1(C)N | CC1=COCC1(C)N | 53.1 ± 0.6 | -6.0 ± 0.6
C/C=C/C1(S)CC1 | CC1C=C(S)CC1 | 50.2 ± 2.1 | -24.5 ± 0.5
C/C(=C/CS)C(C)C | C=CC(C)(S)C(C)C | 57.7 ± 2.1 | 2.3 ± 0.6
NC(N)=C=CO | C#CC(N)(N)O | 61.5 ± 0.4 | 2.4 ± 0.4
CN1CC2=C(CN2)N1C | C/N=C1/CNC12CN2C | 34.3 ± 2.1 | -25.1 ± 0.6
C=C=C(OC)OOC | C=C(C)C(=O)OOC | 56.4 ± 2.0 | -53.6 ± 0.3
CN/C=C1\CCC1F | CNC(F)C1=CCC1 | 44.5 ± 0.6 | -0.4 ± 0.6